Calculated reactions, lowest barriers found (gas phase, electronic energies; reactants and products apart; closed-shell steps only; from a machine-learned potential, ±3 kJ/mol)

C#N.O=S(=O)(Cl)CCCO

| product | barrier (kJ/mol) | reaction energy (kJ/mol) | kind |
|---|---|---|---|
| N=COCCCS(=O)(=O)Cl | 225 | -60 | addition |
| N=COS(=O)(Cl)=CCCO | 233 | 184 | addition |

C#N.CS(=O)(=O)CS(=O)(=O)Cl

| product | barrier (kJ/mol) | reaction energy (kJ/mol) | kind |
|---|---|---|---|
| CS(=O)(=O)C=S(=O)(Cl)OC=N | 206 | 157 | addition |
| C=S(=O)(CS(=O)(=O)Cl)OC=N | 243 | 173 | addition |

C#N.O=C(O)CCS(=O)(=O)Cl

| product | barrier (kJ/mol) | reaction energy (kJ/mol) | kind |
|---|---|---|---|
| N=COC(=O)CCS(=O)(=O)Cl | 109 | -7 | addition |
| N=COS(=O)(Cl)=CCC(=O)O | 259 | 188 | addition |

C#N.NCS(=O)(=O)Cl

| product | barrier (kJ/mol) | reaction energy (kJ/mol) | kind |
|---|---|---|---|
| N=CNCS(=O)(=O)Cl | 245 | -54 | addition |
| N=COS(=O)(Cl)=CN | 248 | 174 | addition |

C#N.O=S(=O)(Cl)CS

| product | barrier (kJ/mol) | reaction energy (kJ/mol) | kind |
|---|---|---|---|
| N=CSCS(=O)(=O)Cl | 205 | -35 | addition |
| N=COS(=O)(Cl)=CS | 220 | 169 | addition |
| [CH]NSCS(=O)(=O)Cl | 226 | 178 | addition |
| O=CN=S(=O)(Cl)CS | 263 | 27 |  |

F.O=S(=O)(Cl)CCCl

| product | barrier (kJ/mol) | reaction energy (kJ/mol) | kind |
|---|---|---|---|
| O=S(O)(F)(Cl)CCCl | 180 | 157 | addition |
| Cl.O=S(=O)(F)CCCl | 191 | -22 |  |

F.O=S(=O)(Cl)Cc1cccs1

| product | barrier (kJ/mol) | reaction energy (kJ/mol) | kind |
|---|---|---|---|
| O=S(O)(F)(Cl)Cc1cccs1 | 153 | 127 | addition |
| O=S(=O)(Cl)CC1=CCC(F)S1 | 237 | 29 | addition |
| O=S(=O)(Cl)C[C@@H]1SC=C[C@H]1F | 237 | 44 | addition |
| O=S(=O)(Cl)CC1(F)CC=CS1 | 246 | 39 | addition |

F.O=S(=O)(Cl)Cc1ccccc1

| product | barrier (kJ/mol) | reaction energy (kJ/mol) | kind |
|---|---|---|---|
| Cl.O=S(=O)(F)Cc1ccccc1 | 181 | -20 |  |
| O=S(O)(F)(Cl)Cc1ccccc1 | 181 | 163 | addition |
| O=S(=O)(Cl)C[C@@H]1C=CC=C[C@H]1F | 267 | 100 | addition |
| O=S(=O)(Cl)CC1(F)C=CC=CC1 | 279 | 98 | addition |
| O=S(=O)(Cl)CC1=CC(F)C=CC1 | 304 | 91 | addition |
| Cc1ccccc1.O=S(=O)(F)Cl | 392 | 36 |  |

F.O=S(=O)(Cl)CCF

| product | barrier (kJ/mol) | reaction energy (kJ/mol) | kind |
|---|---|---|---|
| O=S(O)(F)(Cl)CCF | 144 | 122 | addition |
| Cl.O=S(=O)(F)CCF | 197 | -23 |  |
| FCCF.O=S(O)Cl | 280 | 38 |  |

F.O=S(=O)(Cl)CC1CC1

| product | barrier (kJ/mol) | reaction energy (kJ/mol) | kind |
|---|---|---|---|
| O=S(O)(F)(Cl)CC1CC1 | 139 | 117 | addition |

F.O=C(O)CS(=O)(=O)Cl

| product | barrier (kJ/mol) | reaction energy (kJ/mol) | kind |
|---|---|---|---|
| O=C(O)CS(=O)(O)(F)Cl | 152 | 126 | addition |
| O=S(=O)(Cl)CC(O)(O)F | 164 | -17 | addition |

C=C(C)CS(=O)(=O)Cl.F

| product | barrier (kJ/mol) | reaction energy (kJ/mol) | kind |
|---|---|---|---|
| C=C(C)CS(=O)(O)(F)Cl | 163 | 121 | addition |
| C=C(C)CS(=O)(=O)F.Cl | 186 | -21 |  |
| CC(C)(F)CS(=O)(=O)Cl | 187 | -63 | addition |
| CC(CF)CS(=O)(=O)Cl | 227 | -47 | addition |